Calculated barriers (gas phase, no zero-point energy; relative to separate molecules; closed-shell steps only)

N[C@H]1C[C@@]1(Br)CPS
1. C[C@]1(Br)C[C@@H]1N.P=S; activation energy 66 ± 1 kcal/mol
2. N=CCC(Br)CPS; activation energy 76 ± 2 kcal/mol
3. C=PS.N[C@H]1C[C@@H]1Br; activation energy 93 ± 2 kcal/mol

CC/C=C(C)/C=C\S
1. CCC/C(C)=C/C=S; activation energy 45 ± 1 kcal/mol  ([1,5] hydrogen shift)
2. CC[C@H]1[C@@H](C)[C@@H]1C=S; activation energy 46 ± 2 kcal/mol
3. CC/C=C(\C)CC=S; activation energy 62 ± 1 kcal/mol  ([1,3] hydrogen shift)
4. C.CCC=C=CC=S; activation energy 74 ± 1 kcal/mol  (loss of methane)

C#CC#N.CC(=O)O
1. C#CC(=N)OC(C)=O; activation energy 25 ± 1 kcal/mol  (addition)
2. CC(=O)O/C=C/C#N; activation energy 27 ± 1 kcal/mol  (addition)
3. C=C(C#N)OC(C)=O; activation energy 33 ± 1 kcal/mol  (addition)
4. C=C(O)O/C=C/C#N; activation energy 46 ± 1 kcal/mol  (addition)
5. C#CC(=N)OC(=C)O; activation energy 48 ± 1 kcal/mol  (addition)
6. CC1(O)N=C=C=CO1; activation energy 51 ± 1 kcal/mol  ([4+2] cycloaddition)
7. CC(O)(O)C#CC#N; activation energy 56 ± 1 kcal/mol  (addition)
8. N=C=C=CCC(=O)O; activation energy 92 ± 1 kcal/mol  (addition)

B.C#CCC(C)=O
1. BC(=C)CC(C)=O; activation energy -7 ± 1 kcal/mol  (addition)
2. BC(C=C)C(C)=O; activation energy 52 ± 1 kcal/mol

C=C[C@H](F)[C@@](C)(N)Cl
1. C=CC(F)C(C)=N.Cl; activation energy 25 ± 1 kcal/mol  (loss of hydrogen chloride)
2. C=C/C(F)=C(\C)N.Cl; activation energy 28 ± 1 kcal/mol  (loss of hydrogen chloride)
3. C=CC(F)C(=C)N.Cl; activation energy 32 ± 1 kcal/mol  (loss of hydrogen chloride)
4. C/C=C\F.CC(=N)Cl; activation energy 57 ± 1 kcal/mol
5. C/C=C/F.CC(=N)Cl; activation energy 58 ± 1 kcal/mol
6. C/C=C/F.C=C(N)Cl; activation energy 67 ± 1 kcal/mol
7. C/C=C\F.C=C(N)Cl; activation energy 67 ± 1 kcal/mol

C#C.C=[O+][O-]
1. C1=COOC1; activation energy 2 ± 1 kcal/mol  ([3+2] cycloaddition)
2. C#CCOO; activation energy 7 ± 1 kcal/mol  (addition)

O=C(CCl)CCC(=O)C(F)F
1. OC1(CCl)CC=C(C(F)F)O1; activation energy 46 ± 1 kcal/mol
2. OC1(C(F)F)CC=C(CCl)O1; activation energy 48 ± 1 kcal/mol
3. OC1(C(F)F)CC/C(=C\Cl)O1; activation energy 48 ± 1 kcal/mol
4. OC1(CCl)CCC(=C(F)F)O1; activation energy 56 ± 1 kcal/mol
5. O=C(CCl)C/C=C(/O)C(F)F; activation energy 72 ± 1 kcal/mol  ([1,3] hydrogen shift)
6. O=C(C/C=C(\O)CCl)C(F)F; activation energy 78 ± 1 kcal/mol  ([1,3] hydrogen shift)

C#CCC#C.F
1. C#CCC(=C)F; activation energy 47 ± 1 kcal/mol  (addition)
2. C#CC/C=C/F; activation energy 52 ± 1 kcal/mol  (addition)
3. C=C1C/C1=C/F; activation energy 63 ± 1 kcal/mol